Calculated reactions, lowest barriers found (gas phase, electronic energies; products apart; closed-shell steps only)

# C=C[C@@](C)(Br)C[C@@H](C)P
* Br.C=C/C(C)=C/C(C)P, activation energy 185 ± 3 kJ/mol; energy change +58 ± 3 kJ/mol
* Br.C=CC(=C)CC(C)P, activation energy 186 ± 3 kJ/mol; energy change +68 ± 3 kJ/mol
* C/C=C(/C)Br.C=C(C)P, activation energy 230 ± 3 kJ/mol; energy change +76 ± 3 kJ/mol
* Br.C=C[C@]1(C)C[C@@H](C)P1, activation energy 242 ± 9 kJ/mol; energy change +54 ± 3 kJ/mol
* C[C@@]1(Br)CCC[C@@H](P)C1, activation energy 304 ± 9 kJ/mol; energy change -111 ± 3 kJ/mol
* C/C=C(/C)[C@H](Br)[C@@H](C)P, activation energy 331 ± 9 kJ/mol; energy change -11 ± 3 kJ/mol

# C=C(CO)COO
* C=C(C=O)CO.O, activation energy 214 ± 8 kJ/mol; energy change -252 ± 1 kJ/mol
* CC1(CO)COO1, activation energy 267 ± 1 kJ/mol; energy change -3 ± 1 kJ/mol
* C=CCOO.C=O, activation energy 388 ± 1 kJ/mol; energy change +87 ± 1 kJ/mol

# C/C=N\CC1(CC)CP1
* C=NCC.CCC1=PC1, activation energy 206 ± 3 kJ/mol; energy change +142 ± 3 kJ/mol
* C/C=N\C/C(=C\C)CP, activation energy 248 ± 3 kJ/mol; energy change +18 ± 3 kJ/mol
* C/C=N\C/C(=C\P)CC, activation energy 265 ± 9 kJ/mol; energy change +17 ± 3 kJ/mol
* C=NCC.CCC1=CP1, activation energy 267 ± 3 kJ/mol; energy change +169 ± 3 kJ/mol

# [Cl][Al-]([Cl])([Cl])[Br+]CBr
* [Cl][Al-]([Cl])([Br])[Cl+]CBr, activation energy 158 ± 2 kJ/mol; energy change +9 ± 2 kJ/mol
* [Cl][Al-]([Cl])([ClH+])[CH](Br)Br, activation energy 237 ± 2 kJ/mol; energy change +153 ± 2 kJ/mol

# O=C1C[C@@H]2O[C@H]1S2
* O=CC(=O)CC=S, activation energy 98 ± 2 kJ/mol; energy change -34 ± 2 kJ/mol
* O=CCC(=O)C=S, activation energy 116 ± 2 kJ/mol; energy change -43 ± 2 kJ/mol

# CC(C)[C@@H]1CC[C@@H]1F
* CC(C)C1C=CC1.F, activation energy 262 ± 2 kJ/mol; energy change +77 ± 2 kJ/mol
* C=C(F)C(C)C(C)C, activation energy 367 ± 9 kJ/mol; energy change -21 ± 2 kJ/mol